Computed reactions and their energies (gas phase, electronic energies; reactants and products apart; machine-learned potential)

CCN(O)C(C=[CH2:1])=[CH2:2] → CCN(O)C1=C[CH2:1][CH2:2]1 (ring closure (ring of 4)): formed C1-C2; ΔE = +31 ± 2 kJ/mol

C=CC(=[CH2:1])[N:2](O)[CH2:3][CH3:4] → C=C/C([CH3:1])=[N:2]\O.[CH2:3]=[CH2:4] (loss of ethylene): broken N2-C3, C4-H5; formed C1-H5; ΔE = +33 ± 2 kJ/mol

C=CC(=C)[N:1]([OH:2])[CH2:3]C → C=CC(=C)/[N:1]=[CH:3]\C.[OH2:2] (loss of water): broken N1-O2, C3-H4; formed O2-H4; ΔE = -105 ± 2 kJ/mol

C=C(N(CC)[OH:3])[CH:2]=[CH2:1] → C=C1N(CC)[O:3][CH2:1][CH2:2]1 (rearrangement): broken O3-H4; formed C1-O3, C2-H4; ΔE = -37 ± 2 kJ/mol

C=CC(=C)[N:1](O)[CH2:2][CH3:3] → C=CC(=C)[NH:1]O.[CH2:2]=[CH2:3] (loss of ethylene): broken N1-C2, C3-H4; formed N1-H4; ΔE = +95 ± 2 kJ/mol

CC(S)O[N:3]=[S:4].CC([O-])=[C:2]=[N+]=[CH2:1] → CC(=O)[C:2]1=N[CH2:1][S:4][N:3]1OC(C)S ([3+2] cycloaddition): formed C1-S4, C2-N3; ΔE = -279 ± 4 kJ/mol

CC(S)O[N:3]=[S:4].CC([O-])=[C:2]=[N+]=[CH2:1] → CC(=O)[C:2]1=N[CH2:1][N:3](OC(C)S)[S:4]1 ([3+2] cycloaddition): formed C1-N3, C2-S4; ΔE = -299 ± 4 kJ/mol

C=[N+]=[C:1]=C(C)[O-].CC(ON=S)[SH:2] → C=N[C@H:1](C(C)=O)[S:2][C@H](C)ON=S (addition): broken S2-H3; formed C1-S2, C1-H3; ΔE = -178 ± 4 kJ/mol

CC(ON=S)[SH:3].CC([O-])=[C:2]=[N+]=[CH2:1] → CC(=O)/[CH:2]=N/[CH2:1][S:3]C(C)ON=S (addition): broken S3-H4; formed C1-S3, C2-H4; ΔE = -198 ± 4 kJ/mol

CC(S)[O:3][N:4]=S.CC([O-])=[C:2]=[N+]=[CH2:1] → CC(=O)/[C:2](=N/[CH2:1][O:3]C(C)S)[N:4]=S (two become one): broken O3-N4; formed C1-O3, C2-N4; ΔE = -250 ± 9 kJ/mol

CC(C)C1=[C:2]([CH3:1])[N:3]1[CH:4](C)[Br:5] → CC(C)C(=[C:2]=[CH2:1])/[N:3]=[CH:4]/C.[BrH:5] (loss of hydrogen bromide): broken C1-H6, C2-N3, C4-Br5; formed Br5-H6; ΔE = -42 ± 3 kJ/mol

CC1=[C:1](C(C)C)[N:2]1[CH:3](C)[Br:4] → CC(=[C:1](\C(C)C)[Br:4])/[N:2]=[CH:3]/C (rearrangement): broken C1-N2, C3-Br4; formed C1-Br4; ΔE = -180 ± 3 kJ/mol

CC(C)C1=[C:2]([CH3:1])[N:3]1C(C)Br → CC(C)C(=[C:2]=[CH2:1])[NH:3]C(C)Br (rearrangement): broken C1-H4, C2-N3; formed N3-H4; ΔE = -113 ± 3 kJ/mol

CC(C)C1=[C:1](C)[N:2]1[CH:3](Br)[CH3:4] → Br[CH:3]=[CH2:4].CC(C)C1=[N:2][CH:1]1C (fragmentation): broken N2-C3, C4-H5; formed C1-H5; ΔE = +3 ± 3 kJ/mol

CC1=C(C(C)C)N1[CH:1]([CH3:2])[Br:3] → CC1=C(C(C)C)N1[CH:1]=[CH2:2].[BrH:3] (loss of hydrogen bromide): broken C1-Br3, C2-H4; formed Br3-H4; ΔE = +116 ± 3 kJ/mol

CC1=C(C(C)C)N1[CH:1]([CH3:2])[Br:3] → CC1=C(C(C)C)N1[CH2:1][CH2:2][Br:3] (rearrangement): broken C1-Br3, C2-H4; formed C1-H4, C2-Br3; ΔE = +26 ± 3 kJ/mol

NC1=NCC/[C:3]1=C(\Cl)[O:2][CH3:1] → NC1=NCC[C:3]1(C(Cl)=[O:2])[CH3:1] ([1,3] shift of a group): broken C1-O2; formed C1-C3; ΔE = -114 ± 3 kJ/mol

CO/C(Cl)=C1/CC[N:1]=C1[NH2:2] → CO/C(Cl)=C1/CC[NH:1]C1=[NH:2] ([1,3] hydrogen shift): broken N2-H3; formed N1-H3; ΔE = +16 ± 3 kJ/mol

CO/[C:1](Cl)=C1/C[CH2:2]N=C1N → CO[CH:1](Cl)C1=C(N)N=[CH:2]C1 ([1,5] hydrogen shift): broken C2-H3; formed C1-H3; ΔE = +7 ± 3 kJ/mol

CO/C(Cl)=[C:1]1/CCN=[C:2]1[NH2:3] → CO/C(Cl)=[CH:1]/CCN=[C:2]=[NH:3] (rearrangement): broken C1-C2, N3-H4; formed C1-H4; ΔE = +97 ± 3 kJ/mol

CO/C(Cl)=[C:1]1\C(N)=N[CH2:3][CH2:2]1 → COC(Cl)=[C:1]=C(N)/N=[CH:3]\[CH3:2] (rearrangement): broken C1-C2, C3-H4; formed C2-H4; ΔE = +173 ± 3 kJ/mol

C1=C[C:2]([OH:1])([SH:3])C1.N[CH:4]1C(=O)[S:5]1 → C1=C[C:2](=[O:1])C1.[NH2+]=[CH:4]C(=O)[S-:5].[SH2:3] (loss of hydrogen sulfide): broken O1-H6, C2-S3, C4-S5; formed S3-H6; ΔE = +41 ± 3 kJ/mol

N[CH:4]1C(=O)[S:5]1.S[C:2]1([OH:1])CC=[CH:3]1 → S[C:2](CC=[CH2:3])=[O:1].[NH2+]=[CH:4]C(=O)[S-:5] (exchange): broken O1-H6, C2-C3, C4-S5; formed C3-H6; ΔE = -86 ± 3 kJ/mol

CS/C(=C/[O:2][CH3:1])C(C)=[S:3] → CS/C(C=[O:2])=C(\C)[S:3][CH3:1] ([1,5] shift of a group): broken C1-O2; formed C1-S3; ΔE = -61 ± 3 kJ/mol

CC(C)(N)[C@H:2]1C=N[C@H:1]1C → CC(C)(N)/[CH:2]=C/N=[CH:1]\C (ring opening): broken C1-C2; ΔE = -27 ± 3 kJ/mol

CC(C)(N)[C@@H:4]1[C@H:1](C)[N:2]=[CH:3]1 → CC(C)(N)/[CH:4]=[CH:1]\C.[N:2]#[CH:3] (retro-[2+2] cycloaddition): broken C1-N2, C3-C4; ΔE = +7 ± 3 kJ/mol

C[C@@H]1[N:1]=C[C@@H:2]1[C:3](C)(C)[NH2:4] → CC1[NH:1]C=[CH:2]1.C[C:3](C)=[NH:4] (fragmentation): broken C2-C3, N4-H5; formed N1-H5; ΔE = +97 ± 3 kJ/mol

C[C@H]1[C@@H](C(C)(C)[NH2:3])[CH:2]=[N:1]1 → C[C@H]1[C@H]2C(C)(C)[NH:3][C@H:2]2[NH:1]1 (rearrangement): broken N3-H4; formed N1-H4, C2-N3; ΔE = +46 ± 3 kJ/mol

C[C@@H]1N=C[C@@H]1[C:1](C)([CH3:2])[NH2:3] → C[C@@H]1N=C[C@@H]1[C:1](C)=[CH2:2].[NH3:3] (loss of ammonia): broken C1-N3, C2-H4; formed N3-H4; ΔE = +58 ± 3 kJ/mol

C[C@@H]1N=[CH:1][C@@H:2]1C(C)(C)N → CC([N+]#[C-:1])[CH2:2]C(C)(C)N (rearrangement): broken C1-C2, C1-H3; formed C2-H3; ΔE = -44 ± 3 kJ/mol

C=[C:3]=C(ON)[OH:4].C[C:1](C1=CC1)=[NH:2] → C=[C:3](C(ON)=[O:4])[C:1](C)(C1=CC1)[NH2:2] (addition): broken O4-H5; formed C1-C3, N2-H5; ΔE = -250 ± 4 kJ/mol